Lowest calculated barriers found (electronic energies, gas phase; products apart; closed-shell steps only)

Reactant: CP(C)(=O)CC(=O)CCN
Product: CP(C)(=O)C/C(O)=C/CN
Reaction energy: +0.35 ± 0.03 eV
Barrier: 2.23 ± 0.03 eV

Reactant: CP(C)(=O)CC(=O)CCN
Product: CP(C)(=O)CC1(O)CCN1
Reaction energy: +0.66 ± 0.03 eV
Barrier: 2.44 ± 0.03 eV

Reactant: CP(C)(=O)CC(=O)CCN
Product: C=P(C)(O)CC(=O)CCN
Reaction energy: +1.68 ± 0.03 eV
Barrier: 2.70 ± 0.03 eV

Reactant: CP(C)(=O)CC(=O)CCN
Product: C=P(C)(C)O.NCC=C=O
Reaction energy: +2.95 ± 0.03 eV
Barrier: 2.81 ± 0.03 eV

Reactant: CP(C)(=O)CC(=O)CCN
Product: C=N.CC(=O)CP(C)(C)=O
Reaction energy: +1.02 ± 0.03 eV
Barrier: 4.37 ± 0.03 eV


Reactant: C/C=C/NN(N)C(C)=S
Product: C/C(=N\N)SC(C)C=N
Reaction energy: -0.82 ± 0.03 eV
Barrier: 1.19 ± 0.03 eV

Reactant: C/C=C/NN(N)C(C)=S
Product: C[C@@H]1C=[NH+]N(N)[C@@]1(C)[S-]
Reaction energy: +0.65 ± 0.03 eV
Barrier: 1.71 ± 0.03 eV

Reactant: C/C=C/NN(N)C(C)=S
Product: CC(=S)N=N.CCC=N
Reaction energy: +0.41 ± 0.03 eV
Barrier: 2.04 ± 0.03 eV

Reactant: C/C=C/NN(N)C(C)=S
Product: C/C=C/N=N/C(C)=S.N
Reaction energy: +0.07 ± 0.03 eV
Barrier: 2.24 ± 0.03 eV

Reactant: C/C=C/NN(N)C(C)=S
Product: C=C(S)N(N)N/C=C/C
Reaction energy: +0.83 ± 0.03 eV
Barrier: 2.64 ± 0.03 eV


Reactant: CCC1(C)C[SiH2]N(N)C=C1C
Product: CCC1(C)CN([SiH2]N)C=C1C
Reaction energy: -1.78 ± 0.03 eV
Barrier: 2.42 ± 0.10 eV

Reactant: CCC1(C)C[SiH2]N(N)C=C1C
Product: C=C.CC1=C(C)CN(N)[SiH2]C1
Reaction energy: +1.31 ± 0.03 eV
Barrier: 2.72 ± 0.03 eV

Reactant: CCC1(C)C[SiH2]N(N)C=C1C
Product: CC[C@@]1(C)C[SiH2][N+](=N)[CH-][C@H]1C
Reaction energy: +0.78 ± 0.03 eV
Barrier: 3.42 ± 0.04 eV

Reactant: CCC1(C)C[SiH2]N(N)C=C1C
Product: CCC(C)(C[SiH3])/C(C)=C\N=N
Reaction energy: +1.52 ± 0.03 eV
Barrier: 3.91 ± 0.03 eV


Reactant: C#C[C@@]1(C)C[C@@](C)(N)[SiH2]NS1
Product: C#C[C@@]1(C)C[C@@](C)([NH3+])[SiH-]NS1
Reaction energy: +1.74 ± 0.03 eV
Barrier: 2.38 ± 0.03 eV

Reactant: C#C[C@@]1(C)C[C@@](C)(N)[SiH2]NS1
Product: C#C[C@@]1(C)C[C@@H](C)[Si@@H](N)NS1
Reaction energy: -1.44 ± 0.03 eV
Barrier: 2.63 ± 0.03 eV

Reactant: C#C[C@@]1(C)C[C@@](C)(N)[SiH2]NS1
Product: C=C1N[C@]2(C)C[C@@]1(C)SN[SiH2]2
Reaction energy: -1.47 ± 0.03 eV
Barrier: 3.29 ± 0.04 eV


Reactant: CCNOC(C)(N)O
Product: CC(N)=O.CC[NH2+][O-]
Reaction energy: +0.94 ± 0.02 eV
Barrier: 0.82 ± 0.02 eV

Reactant: CCNOC(C)(N)O
Product: CC(N)=O.CCNO
Reaction energy: +0.09 ± 0.02 eV
Barrier: 1.61 ± 0.02 eV

Reactant: CCNOC(C)(N)O
Product: CCNOC(C)=O.N
Reaction energy: -0.02 ± 0.02 eV
Barrier: 1.86 ± 0.02 eV

Reactant: CCNOC(C)(N)O
Product: CC[N-]OC(C)=[NH2+].O
Reaction energy: +1.76 ± 0.02 eV
Barrier: 1.87 ± 0.02 eV

Reactant: CCNOC(C)(N)O
Product: CCNOC(C)=N.O
Reaction energy: +0.46 ± 0.02 eV
Barrier: 2.23 ± 0.02 eV

Reactant: CCNOC(C)(N)O
Product: CC(=N)O.CCNO
Reaction energy: +0.55 ± 0.02 eV
Barrier: 2.25 ± 0.02 eV

Reactant: CCNOC(C)(N)O
Product: CC(N)(O)O.CC=N
Reaction energy: -0.91 ± 0.02 eV
Barrier: 2.78 ± 0.02 eV

Reactant: CCNOC(C)(N)O
Product: C.CCNOC(N)=O
Reaction energy: -0.31 ± 0.02 eV
Barrier: 3.36 ± 0.02 eV

Reactant: CCNOC(C)(N)O
Product: CNCOC(C)(N)O
Reaction energy: -1.06 ± 0.02 eV
Barrier: 3.72 ± 0.03 eV


Reactant: C=CCC(=O)CCc1ccccc1
Product: C/C=C/C(=O)CCc1ccccc1
Reaction energy: -0.17 ± 0.02 eV
Barrier: 3.53 ± 0.02 eV


Reactant: CCC(S)(CBr)NN
Product: CCC([S-])(CBr)[NH2+]N
Reaction energy: +0.76 ± 0.02 eV
Barrier: 1.48 ± 0.02 eV

Reactant: CCC(S)(CBr)NN
Product: CCC(S)([CH-]Br)[NH2+]N
Reaction energy: +2.59 ± 0.03 eV
Barrier: 3.07 ± 0.03 eV

Reactant: CCC(S)(CBr)NN
Product: CBr.CCC(=S)NN
Reaction energy: +0.12 ± 0.02 eV
Barrier: 3.17 ± 0.03 eV

Reactant: CCC(S)(CBr)NN
Product: CC.NNC(=S)CBr
Reaction energy: +0.12 ± 0.02 eV
Barrier: 3.32 ± 0.03 eV


Reactant: CO/C(N=N)=C1\BC1
Product: CO/C(=N/N)C1=CB1
Reaction energy: -1.13 ± 0.02 eV
Barrier: 0.87 ± 0.02 eV

Reactant: CO/C(N=N)=C1\BC1
Product: CBC#COC.N#N
Reaction energy: -2.84 ± 0.02 eV
Barrier: 0.92 ± 0.03 eV

Reactant: CO/C(N=N)=C1\BC1
Product: C=[BH-]C1=[NH+]N=C1OC
Reaction energy: +0.29 ± 0.03 eV
Barrier: 1.83 ± 0.03 eV

Reactant: CO/C(N=N)=C1\BC1
Product: COC1=NNC12BC2
Reaction energy: +0.06 ± 0.02 eV
Barrier: 1.83 ± 0.03 eV